Easiest reactions found, calculated (gas phase, electronic energies)

**C1=CP2CN2C1**
- C=[N+]1CC=C[P-]1: energy change +10.5 ± 0.5 kcal/mol, barrier 41.5 ± 2.0 kcal/mol
- C1=PCN2CC12: energy change +11.3 ± 0.4 kcal/mol, barrier 43.1 ± 2.0 kcal/mol
- C1=NCP=CC1: energy change -4.0 ± 0.4 kcal/mol, barrier 48.2 ± 0.4 kcal/mol
- C1=CNCP=C1: energy change -8.6 ± 0.4 kcal/mol, barrier 58.0 ± 0.5 kcal/mol
- C1=NCCC=P1: energy change -2.3 ± 0.4 kcal/mol, barrier 61.6 ± 0.4 kcal/mol